Addition, calculated barrier (electronic energies, gas phase; relative to separate molecules; closed-shell steps only; machine-learned potential)

barrier in kJ/mol
- BC.O/C=C\Cc1ccccc1 → CBC(CO)Cc1ccccc1: -6 ± 4
- C=CO.[N-]=[N+]=N → CC(O)N=[N+]=[N-]: 88 ± 2
- C1=CCC=C1.O/C=C/CO → O=C[C@@H](CO)[C@@H]1C=CCC1: 119 ± 2
- C=C(C)/C=C/O.C=CO → CC(C)(/C=C/O)CC=O: 123 ± 2
- C=CO.O/C=C/S → O=CC(S)CCO: 152 ± 2
- C=CO.O=[N+]([O-])O → O=CC[N+]([O-])(O)O: 168 ± 2